Loss of methane, calculated (gas phase, electronic energies; products apart; closed-shell steps only)

(barrier, reaction energy; kcal/mol)
CC/N=C(\S)C(=O)Cl | C.C=NC(=S)C(=O)Cl | 64 ± 1 | 25 ± 1
CC/C(O)=C/[C@]1(C)N[C@H]1C | C.CCC(=O)/C=C1/NC1C | 73 ± 1 | 18 ± 1
CCC(C)(CC)C(C)S | C.CCC1(CC)SC1C | 85 ± 1 | 11 ± 1
CC(C)(N)C(C)(N)F | C.CC(C)(N)C(=N)F | 95 ± 2 | 18 ± 1
CN(C)CC(Cl)[Si](C)(C)C | C.C=[Si](C)C(Cl)CN(C)C | 97 ± 1 | 55 ± 1
C/C(N)=C\C(=O)C(C)(C)F | C.CC(C)(F)C(=O)C=C=N | 101 ± 1 | 29 ± 1